Calculated start, saddle point and product (gas phase, electronic energies; ±3 kJ/mol)

CCC(C)COCSN → C=[O+]CC(C)CC.N[S-] (dissociation)

Reactant (Å):
C -2.35 1.25 1.96
C -1.90 0.30 0.87
C -0.50 0.59 0.34
C -0.40 1.95 -0.33
C -0.08 -0.51 -0.61
O 1.27 -0.30 -0.99
C 1.79 -1.33 -1.79
S 2.20 -2.83 -0.88
N 3.41 -2.31 0.18
H -2.44 2.27 1.60
H -3.33 0.97 2.36
H -1.64 1.25 2.79
H -1.93 -0.73 1.25
H -2.61 0.34 0.03
H 0.20 0.57 1.19
H -0.61 2.76 0.37
H 0.59 2.11 -0.75
H -1.13 2.02 -1.14
H -0.17 -1.49 -0.13
H -0.71 -0.50 -1.50
H 2.69 -0.94 -2.26
H 1.08 -1.63 -2.57
H 4.24 -2.02 -0.32
H 3.08 -1.55 0.76

Transition state (Å), 245 kJ/mol above it:
C -2.05 1.49 1.90
C -1.66 0.46 0.84
C -0.24 0.64 0.30
C -0.03 2.00 -0.35
C 0.03 -0.47 -0.70
O 1.39 -0.41 -1.13
C 1.64 -1.07 -2.28
S 1.91 -3.95 -0.34
N 2.37 -2.68 0.56
H -2.08 2.50 1.49
H -3.03 1.27 2.31
H -1.33 1.49 2.72
H -1.76 -0.54 1.27
H -2.37 0.52 0.01
H 0.46 0.52 1.13
H -0.12 2.80 0.38
H 0.96 2.06 -0.80
H -0.77 2.16 -1.13
H -0.15 -1.46 -0.26
H -0.62 -0.35 -1.57
H 2.66 -1.00 -2.63
H 0.81 -1.29 -2.94
H 2.53 -1.78 0.12
H 2.19 -2.67 1.55

Product (Å), at 233 kJ/mol:
C -2.35 0.73 1.69
C -1.82 0.01 0.46
C -0.37 0.35 0.13
C -0.17 1.83 -0.17
C 0.07 -0.49 -1.05
O 1.47 -0.32 -1.26
C 1.93 -0.89 -2.41
S 1.57 -2.44 1.92
N 2.66 -1.44 1.23
H -2.39 1.81 1.54
H -3.35 0.39 1.94
H -1.71 0.54 2.56
H -1.90 -1.07 0.62
H -2.45 0.25 -0.40
H 0.25 0.07 0.99
H -0.36 2.45 0.71
H 0.86 2.03 -0.49
H -0.84 2.16 -0.96
H -0.12 -1.55 -0.85
H -0.46 -0.19 -1.95
H 2.98 -0.71 -2.60
H 1.23 -1.06 -3.20
H 2.44 -0.96 0.37
H 3.56 -1.30 1.65

Bond lengths, start to saddle to product (Å; atoms in order): C7-S8 1.81, 3.49, 4.61


[O-]C(F)C(F)(F)F → O=CC(F)(F)F.[F-] (dissociation)

Reactant (Å):
C 0.69 -0.21 -0.43
O 1.84 -0.13 0.05
C -0.46 0.26 0.49
F -0.34 1.52 0.90
F -1.68 0.15 -0.08
F -0.52 -0.51 1.60
H 0.36 -1.18 -0.89
F 0.43 0.71 -1.62

Transition state (Å), 71 kJ/mol above it:
C 0.74 -0.38 -0.25
O 1.82 -0.56 0.27
C -0.39 0.17 0.65
F -0.35 1.49 0.79
F -1.60 -0.16 0.18
F -0.30 -0.35 1.89
H 0.45 -0.49 -1.30
F -0.06 0.88 -2.21

Product (Å), at 56 kJ/mol:
C 0.70 -0.27 -0.20
O 1.60 -0.91 0.30
C -0.43 0.19 0.76
F -0.53 1.53 0.78
F -1.62 -0.28 0.35
F -0.26 -0.21 2.03
H 0.56 0.06 -1.33
F 0.31 0.50 -2.67

Bond lengths, start to saddle to product (Å; atoms in order): C1-F8 1.53, 2.47, 2.61


C=C1N=C(OC)CNS1 → CO/C(C=N)=N/C(C)=S

Reactant (Å):
C 2.30 -1.60 -0.60
C 1.27 -0.76 -0.79
N 0.52 -0.31 0.31
C -0.50 0.43 0.14
O -1.17 0.92 1.19
C -0.63 0.61 2.48
C -1.13 0.89 -1.15
N -0.76 0.07 -2.29
S 0.92 -0.13 -2.40
H 2.86 -1.98 -1.43
H 2.58 -1.88 0.41
H -1.28 1.10 3.19
H -0.61 -0.46 2.64
H 0.39 1.00 2.55
H -2.21 0.87 -1.03
H -0.83 1.92 -1.35
H -1.21 -0.84 -2.25

Transition state (Å), 273 kJ/mol above it:
C 2.20 0.14 -0.85
C 1.22 -0.86 -0.85
N 0.39 -0.88 0.29
C -0.40 0.13 0.28
O -1.28 0.39 1.24
C -1.29 -0.55 2.32
C -0.41 1.07 -0.90
N -0.99 0.59 -2.04
S 0.76 -1.60 -2.26
H 2.82 0.27 -1.72
H 2.49 0.60 0.08
H -2.07 -0.21 2.99
H -1.52 -1.55 1.94
H -0.32 -0.57 2.81
H -0.60 2.13 -0.72
H 0.81 1.09 -1.11
H -1.31 -0.37 -1.88

Product (Å), at 6 kJ/mol:
C 2.25 -0.22 -0.97
C 0.92 -0.91 -0.95
N 0.14 -0.56 0.12
C -0.79 0.29 0.19
O -1.48 0.49 1.33
C -1.11 -0.35 2.43
C -1.30 1.22 -0.87
N -0.94 1.25 -2.08
S 0.49 -2.08 -2.01
H 2.85 -0.57 -1.80
H 2.77 -0.41 -0.03
H -1.78 -0.07 3.23
H -1.24 -1.39 2.16
H -0.07 -0.17 2.70
H -2.04 1.93 -0.51
H 2.10 0.86 -1.05
H -0.27 0.52 -2.30

Bond lengths, start to saddle to product (Å; atoms in order): C7-H16 1.09, 1.23, 3.42; N8-S9 1.70, 2.81, 3.63; C1-H16 4.76, 1.71, 1.09